Computed reactions, easiest found (gas phase, no zero-point energy; reactants and products apart; closed-shell steps only)

Reactions of OC[SiH]1CC1
1. CC[SiH]1CO1; reaction energy -26 ± 1 kcal/mol   barrier 43 ± 1 kcal/mol
2. O[SiH]1CCC1; reaction energy -57 ± 1 kcal/mol   barrier 46 ± 1 kcal/mol
3. C=[Si]1CC1.O; reaction energy +32 ± 1 kcal/mol   barrier 66 ± 1 kcal/mol

Reactions of O=C(Br)CC(=O)C(=O)O
1. O=C1C=C(Br)OC1(O)O; reaction energy +19 ± 1 kcal/mol   barrier 46 ± 1 kcal/mol
2. Br.O=C=CC(=O)C(=O)O; reaction energy +23 ± 1 kcal/mol   barrier 47 ± 1 kcal/mol
3. O=C1CC(O)(Br)OC1=O; reaction energy +8 ± 1 kcal/mol   barrier 53 ± 1 kcal/mol
4. O=C(Br)/C=C(/O)C(=O)O; reaction energy +5 ± 1 kcal/mol   barrier 65 ± 1 kcal/mol
5. O=C(O)C(=O)/C=C(/O)Br; reaction energy +16 ± 1 kcal/mol   barrier 70 ± 1 kcal/mol
6. O=C=O.O=CCC(=O)Br; reaction energy -6 ± 1 kcal/mol   barrier 77 ± 1 kcal/mol

Reactions of CSC(N)(F)SC
1. CSC(=N)SC.F; reaction energy +6 ± 1 kcal/mol   barrier 35 ± 1 kcal/mol
2. CS.CSC(=N)F; reaction energy +14 ± 1 kcal/mol   barrier 53 ± 1 kcal/mol
3. C[NH2+]C(F)([S-])SC; reaction energy +24 ± 1 kcal/mol   barrier 74 ± 1 kcal/mol
4. CF.CSC(N)=S; reaction energy +8 ± 1 kcal/mol   barrier 79 ± 1 kcal/mol

Reactions of C=CC(=C=NC)OC
1. C/N=C1/CC=C1OC; reaction energy -9 ± 1 kcal/mol   barrier 32 ± 1 kcal/mol
2. C=CC(C)(C#N)OC; reaction energy -32 ± 1 kcal/mol   barrier 42 ± 2 kcal/mol
3. CC/C=C(\C#N)OC; reaction energy -34 ± 1 kcal/mol   barrier 42 ± 2 kcal/mol
4. C=N[C]/C(=C\C)OC; reaction energy +17 ± 1 kcal/mol   barrier 54 ± 1 kcal/mol
5. C=O.CC=C=C=NC; reaction energy +20 ± 1 kcal/mol   barrier 62 ± 1 kcal/mol
6. C=C/C(=C\N=C)OC; reaction energy -15 ± 1 kcal/mol   barrier 70 ± 1 kcal/mol

Reactions of C=CC(N)(/C=C(/C)N)C(=N)[SiH3]
1. C=CC(N)(C=N)/C=C(/C)N[SiH3]; reaction energy -13 ± 1 kcal/mol   barrier 58 ± 1 kcal/mol
2. C=C.CC(=N)/C=C(\N)C(=N)[SiH3]; reaction energy +11 ± 1 kcal/mol   barrier 60 ± 2 kcal/mol
3. C/C=C(N)/C=C(/C)N.N=C=[SiH2]; reaction energy +35 ± 1 kcal/mol   barrier 61 ± 1 kcal/mol

Reactions of N#Cc1ccc(C(=O)CC(=O)CCl)cc1
1. N#Cc1ccc(/C(O)=C/C(=O)CCl)cc1; reaction energy -4 ± 1 kcal/mol   barrier 61 ± 1 kcal/mol
2. N#CC1=C[C@@H]2C3=C[C@H]1O[C@@]2(CCl)CC3=O; reaction energy +52 ± 1 kcal/mol   barrier 66 ± 1 kcal/mol

Reactions of C[C@@]12C=C1CCC[C@H]2C#N
1. CC1=C[C@@]12CCC[C@H]2C#N; reaction energy -5 ± 1 kcal/mol   barrier 62 ± 1 kcal/mol
2. C[C@@H]1C=C=CCC[C@H]1C#N; reaction energy -9 ± 1 kcal/mol   barrier 66 ± 2 kcal/mol
3. C=C1C=CCCCC1C#N; reaction energy -32 ± 1 kcal/mol   barrier 70 ± 1 kcal/mol
4. CC12C=C1CCCC2=C=N; reaction energy +26 ± 1 kcal/mol   barrier 92 ± 1 kcal/mol

Reactions of N=C(Br)C=S.S=CCCCl
1. ClCCC1NC(Br)=CSS1; reaction energy -43 ± 1 kcal/mol   barrier -3 ± 1 kcal/mol
2. N=C(Br)[CH-][S+]1SC1CCCl; reaction energy -5 ± 1 kcal/mol   barrier 4 ± 1 kcal/mol
3. ClCCC1SC=C(Br)NS1; reaction energy -31 ± 1 kcal/mol   barrier 6 ± 1 kcal/mol
4. N=C(Br)CSS/C=C/CCl; reaction energy -32 ± 1 kcal/mol   barrier 8 ± 1 kcal/mol
5. NC(Br)(C=S)S/C=C/CCl; reaction energy -21 ± 1 kcal/mol   barrier 20 ± 1 kcal/mol

Reactions of O=C(Br)CC(=O)CCO
1. Br.O=C=CC(=O)CCO; reaction energy +23 ± 1 kcal/mol   barrier 40 ± 1 kcal/mol
2. C=C(O)CC(=O)Br.C=O; reaction energy +30 ± 1 kcal/mol   barrier 41 ± 1 kcal/mol
3. O=C(Br)CC1(O)CCO1; reaction energy +12 ± 1 kcal/mol   barrier 53 ± 1 kcal/mol
4. O=C(Br)/C=C(/O)CCO; reaction energy +1 ± 1 kcal/mol   barrier 60 ± 1 kcal/mol
5. O=C(Br)/C=C(\O)CCO; reaction energy -2 ± 1 kcal/mol   barrier 61 ± 1 kcal/mol
6. O=C(Br)C/C(O)=C\CO; reaction energy +11 ± 1 kcal/mol   barrier 70 ± 1 kcal/mol
7. O=C(/C=C(\O)Br)CCO; reaction energy +4 ± 1 kcal/mol   barrier 70 ± 1 kcal/mol
8. O=C(CBr)CCO.[C-]#[O+]; reaction energy +10 ± 1 kcal/mol   barrier 84 ± 2 kcal/mol
9. C=O.CC(=O)CC(=O)Br; reaction energy +20 ± 1 kcal/mol   barrier 94 ± 1 kcal/mol

Reactions of C=C=CNSCC(C)=O
1. C=C1CNSCC(=C)O1; reaction energy -11 ± 1 kcal/mol   barrier 53 ± 1 kcal/mol

Reactions of C#CC(=O)CC(=O)c1ccncc1
1. C#C/C(O)=C\C(=O)c1ccncc1; reaction energy +5 ± 1 kcal/mol   barrier 60 ± 1 kcal/mol
2. C#CC(=C)OC1C=NC=CC1=C=O; reaction energy +52 ± 1 kcal/mol   barrier 64 ± 1 kcal/mol
3. C=C1C(=O)C1C(=O)c1ccncc1; reaction energy +14 ± 1 kcal/mol   barrier 81 ± 2 kcal/mol

Reactions of CS(=O)(=O)C(=O)CC(=O)c1ccccc1
1. C=S1(=O)OC(O)(c2ccccc2)CC1=O; reaction energy +46 ± 1 kcal/mol   barrier 54 ± 1 kcal/mol
2. C=S(=O)(O)C(=O)CC(=O)c1ccccc1; reaction energy +43 ± 1 kcal/mol   barrier 66 ± 1 kcal/mol